Reactions found by calculation (gas phase, no zero-point energy; closed-shell steps only; ±0.6 kcal/mol)

reactant: CCc1c(Br)c[o:1][c:2]1[CH3:3]
product: CCC(/C(Br)=C\[OH:1])=[C:2]=[CH2:3]
bonds: broken O1–C2, C3–H4; formed O1–H4
barrier: 83.8 kcal/mol
reaction energy: +38.9 kcal/mol

reactant: CCc1c(Br)c[o:1][c:2]1[CH3:3]
product: CC/C(=C(\Br)C=[O:1])[CH:2]=[CH2:3]
bonds: broken O1–C2, C3–H4; formed C2–H4
barrier: 91.2 kcal/mol
reaction energy: +19.2 kcal/mol

reactant: C[c:3]1o[cH:2]c(Br)c1C[CH3:1]
product: C[C:3]12O[CH2:2]C(Br)=C1C[CH2:1]2
bonds: broken C1–H4; formed C1–C3, C2–H4
barrier: 101.4 kcal/mol
reaction energy: +35.5 kcal/mol